Calculated start, saddle point and product (gas phase, no zero-point energy; machine-learned potential, ±0.6 kcal/mol)

O=C1O[C@H]2[C@H](F)[C@H]2S1 → O=CC(F)C=S.[C-]#[O+] (loss of carbon monoxide)

Start (Å)
O -2.802 -0.305 -1.205
C -1.764 -0.053 -0.687
O -1.130 -0.913 0.161
C 0.092 -0.446 0.654
C 1.247 -0.293 -0.275
F 2.476 -0.448 0.282
C 0.471 0.923 0.134
S -0.827 1.447 -0.946
H 0.269 -0.713 1.683
H 1.179 -0.649 -1.294
H 0.910 1.650 0.798

Saddle point (Å), 41.3 kcal/mol above the start
O -3.058 -0.192 -1.117
C -2.082 0.126 -0.621
O -0.928 -1.226 0.154
C 0.154 -0.792 0.615
C 1.240 -0.260 -0.255
F 2.483 -0.371 0.307
C 0.622 1.078 -0.064
S -0.664 1.530 -0.996
H 0.294 -0.655 1.691
H 1.220 -0.634 -1.274
H 0.838 1.596 0.862

Product (Å), 14.2 kcal/mol from the start
O -3.768 -0.557 -1.095
C -3.288 0.144 -0.353
O -0.698 -1.421 0.158
C 0.339 -1.019 0.611
C 1.289 -0.110 -0.170
F 2.516 -0.156 0.467
C 0.778 1.301 -0.170
S -0.281 1.869 -1.238
H 0.692 -1.270 1.625
H 1.393 -0.489 -1.184
H 1.150 1.907 0.654

Bond lengths, start to saddle to product (Å; atoms in order): C2–O3 1.36, 1.94, 3.07; C2–S8 1.79, 2.03, 3.58; C4–C7 1.51, 2.04, 2.49


CCC1=C(C(C)O)C1 → CC=C=C(CC)CO

Start (Å)
C 0.669 0.047 -2.258
C -0.506 0.899 -1.797
C -0.869 0.675 -0.382
C -0.706 0.101 0.770
C 0.016 -0.810 1.692
C 1.282 -1.371 1.070
O 0.289 -0.165 2.931
C -1.873 1.046 0.680
H 0.435 -1.012 -2.165
H 0.913 0.251 -3.300
H 1.552 0.249 -1.656
H -0.284 1.961 -1.929
H -1.387 0.703 -2.412
H -0.653 -1.631 1.957
H 1.785 -2.020 1.783
H 1.959 -0.562 0.795
H 1.050 -1.941 0.171
H 0.716 0.673 2.735
H -2.883 0.648 0.619
H -1.809 2.020 1.159

Saddle point (Å), 64.2 kcal/mol above the start
C 0.105 0.434 -2.776
C -0.822 1.033 -1.732
C -0.679 0.380 -0.382
C 0.162 -0.628 -0.064
C 0.204 -1.095 1.332
C 1.587 -1.471 1.830
O -0.325 0.000 2.237
C -1.360 0.906 0.777
H -0.059 -0.638 -2.867
H -0.067 0.898 -3.747
H 1.146 0.575 -2.495
H -0.637 2.108 -1.631
H -1.861 0.942 -2.062
H -0.494 -1.918 1.500
H 1.571 -1.734 2.886
H 2.278 -0.641 1.669
H 1.961 -2.317 1.261
H 0.424 0.585 2.409
H -2.238 0.422 1.186
H -1.199 1.920 1.135

Product (Å), -16.6 kcal/mol from the start
C -0.136 0.069 -2.369
C -0.874 0.943 -1.370
C -0.721 0.510 0.065
C -0.030 -0.539 0.435
C 0.666 -1.568 0.854
C 2.132 -1.517 1.184
O -1.337 0.896 2.413
C -1.397 1.386 1.093
H -0.479 -0.963 -2.308
H -0.298 0.424 -3.385
H 0.935 0.073 -2.171
H -0.528 1.978 -1.452
H -1.941 0.966 -1.607
H 0.170 -2.530 0.944
H 2.312 -1.876 2.198
H 2.512 -0.503 1.101
H 2.698 -2.158 0.508
H -0.588 0.295 2.467
H -2.451 1.490 0.830
H -0.950 2.385 1.037

Bond lengths, start to saddle to product (Å; atoms in order): C4–C8 1.51, 2.32, 2.45; C5–O7 1.42, 1.52, 3.54; O7–C8 3.35, 2.01, 1.41